Computed reactions and their energies (gas phase, no zero-point energy; products apart; from a machine-learned potential)

Start: O[C@]12C[C@H]1OCO2
* C=CC(=O)O.C=O, energy change -84 ± 1 kJ/mol  (loss of formaldehyde)
* O=C1CC1OCO, energy change +48 ± 1 kJ/mol
* C=C1OCOC1O, energy change -79 ± 1 kJ/mol
* CC1O[CH-][O+]=C1O, energy change +125 ± 8 kJ/mol
* O=C1CCOCO1, energy change -164 ± 1 kJ/mol
* OCOC1C=C1O, energy change +107 ± 1 kJ/mol